Lowest calculated barriers found (gas phase, no zero-point energy; reactants and products apart; closed-shell steps only; machine-learned potential, ±2 kJ/mol)

reactant: C=NOC1(Cl)CCC1
product: CN=O.ClC1=CCC1
barrier: 277 kJ/mol
reaction energy: 152 kJ/mol

reactant: C=NOC1(Cl)CCC1
product: C=NO[C@@H]1CC[C@@H]1Cl
barrier: 288 kJ/mol
reaction energy: 14 kJ/mol

reactant: OC12CC1=N2.OC1CC1=S
product: O=CC(=S)CC1CC(O)=N1
barrier: 11 kJ/mol
reaction energy: -430 kJ/mol

reactant: O=C1N=C=CN2CN12
product: N#C/C=N\CN=C=O
barrier: 6 kJ/mol
reaction energy: -348 kJ/mol

reactant: O=C1N=C=CN2CN12
product: C#CN=C=O.C1N=N1
barrier: 90 kJ/mol
reaction energy: -12 kJ/mol